Isomers, calculated energies in kcal/mol (electronic energies, gas phase; best shapes found; ±0.6 kcal/mol)

CC1=NCCC1(C)N < C/N=C(C)\C=C(\C)N < C/N=C(/C)CC(C)=N < C=NC(C)(C)C(C)=N < C[C@]12C[C@@]1(C)NCN2 < C=N[C@]1(C)C[C@]1(C)N
0.0, 14.4, 15.2, 19.4, 26.6, 31.7

CC(N)/C=C\C=N < CN/C=C\C=C\N < C/N=C/C=C\CN
0.0, 4.0, 6.6

O=C1C=NNC1c1ccc(F)cc1 < [N-]=[N+]=CC(=O)Cc1ccc(F)cc1 < O=C=C/N=N\Cc1ccc(F)cc1
0.0, 6.8, 35.0

N[C@H]1CC(=O)[C@H]1CO < N/C=C1\COCC1O < C=C(O)/C(=C/N)CO < NC1CC(O)=C1CO < NCC1(CO)CC1=O
0.0, 2.3, 2.9, 12.4, 23.6